[1,3] hydrogen shift, calculated (electronic energies, gas phase; closed-shell steps only; from a machine-learned potential)

barrier, reaction energy in kcal/mol
- C=CCCN(C)C(=O)CSC → C=CCC[NH+](C)/C([O-])=C\SC: 69.3 ± 0.8, 29.9 ± 0.8
- CN(C)CC(=O)N(C)CCl → CN(C)/C=C(\[O-])[NH+](C)CCl: 74.5 ± 0.7, 42.9 ± 0.8
- O=S1(=O)CCC=C1Cl → O=S1(O)=CCC=C1Cl: 65.1 ± 0.6, 43.5 ± 0.6
- CC#CC/N=C/N → CC#CCNC=N: 47.9 ± 0.5, -1.1 ± 0.5
- CCC(=C=C(C)NC)CN → C=C(/[C-]=C(/CC)CN)[NH2+]C: 73.4 ± 0.7, 49.6 ± 0.7
- C=C(C)NN(C)OCC → CCON(C)N=C(C)C: 69.4 ± 0.6, -5.4 ± 0.6
- COC(=O)CN(C)C(C)=O → CO/C(O)=C\N(C)C(C)=O: 74.2 ± 0.7, 30.5 ± 0.7
- CN(C)C(=O)COC(F)(F)F → CN(C)/C(O)=C/OC(F)(F)F: 65.6 ± 0.8, 20.7 ± 0.8
- CC#CCN(C)C(C)=O → C=C(O)N(C)CC#CC: 64.6 ± 0.6, 23.5 ± 0.6
- CC1CC(=O)OCC1=O → CC1CC(=O)OC=C1O: 71.3 ± 0.4, 9.8 ± 0.4
- CN(CC(F)F)C(=O)CC(N)=O → CN(CC(F)F)C(=O)/C=C(\[NH3+])[O-]: 70.2 ± 0.9, 23.0 ± 0.8
- NC([O-])=C=[N+]=O → N=C(O)C#[N+][O-]: 48.5 ± 0.4, 12.3 ± 0.4
- CN(S)C(=S)CCN → C[N+](=S)C([S-])CCN: 66.7 ± 2.1, 34.0 ± 2.1
- COC(C)(S)C(=O)CNN=S → COC(C)(S)C(=O)C/N=N/S: 37.5 ± 0.8, 2.9 ± 0.8
- CC(=O)NCN(C)C(C)=O → CC(=O)N(C)C/N=C(\C)O: 49.2 ± 0.7, 14.7 ± 0.7